Lowest calculated barriers found (gas phase, no zero-point energy; products apart; ±3 kJ/mol)

From CC#C[C@H](C#CS)[C@H](C)O

| product | barrier (kJ/mol) | reaction energy (kJ/mol) | kind |
|---|---|---|---|
| C/C=C1/C(=C=S)[C@@H]1[C@H](C)O | 136 | -20 |  |
| CC#CC=C=CS.CC=O | 178 | +52 | loss of acetaldehyde |
| CC=C=CC#CS.CC=O | 189 | +60 | loss of acetaldehyde |
| CC#C[C@H](C=C=S)[C@H](C)O | 195 | -59 |  |
| C=C=C1/C(=C/S)[C@@H]1[C@H](C)O | 217 | +38 |  |
| C=CO.CC#CC=C=CS | 241 | +91 |  |
| CC#C[C@@H]1/C(=C\S)O[C@H]1C | 307 | -43 |  |
| C/C=C1/O[C@@H](C)[C@H]1C#CS | 337 | -30 |  |